Isomers by computed energy, kcal/mol (gas phase, electronic energies; best shapes found; machine-learned potential, ±0.5 kcal/mol)

C=C(NC)C(C)SC < C/N=C(/C)C(C)SC < C=C([NH2+]C)[C-](C)SC
0.0, 1.8, 49.9

C/C=C/CC(C)(N)SC < CC[C@H]1C[C@](C)(SC)N1 < C/C=C/CC(C)([S-])[NH2+]C
0.0, 5.9, 22.6

O=C1N=C(Cl)CN1 < N/C=C(/Cl)N=C=O < N=C/C(Cl)=N\C=O < N=CC1(Cl)N=C1O
0.0, 13.6, 30.7, 55.4

N[C@]12CCC[C@H](N1)S2 < N=C(N)CCCC=S < NC1=[NH+]C([S-])CCC1 < NC1([S-])CCCC=[NH+]1
0.0, 1.3, 3.5, 11.2

C[C@]12S[C@@]1(CO)[C@@H]2C(N)=O < CSC1=C(CO)C1C(N)=O < CSC1=C(CO)C1C(=N)O < C/[S+]=C1/[C@H](CO)[C@H]1C(=N)[O-]
0.0, 4.1, 18.4, 50.4

CN1CNC(=O)C1 < CN(C)CN=C=O < CN(C)/C=N/C=O < C=NC(=O)N(C)C < CN1CN=C(O)C1 < CCN(C)N=C=O < CN(C)COC#N < CN(C)C1N=C1O
0.0, 8.1, 8.2, 8.4, 10.2, 31.0, 31.4, 49.2